Isomers, calculated energies in kJ/mol (gas phase, electronic energies; best shapes found; from a machine-learned potential, ±3 kJ/mol)

isomer,energy
CS(=O)(O)=NCCC=O,0
CS(=O)(=O)N1CCCO1,51
C=CCN(O)S(C)(=O)=O,102
C=CCON=S(C)(=O)O,240
C=S(=O)(O)N1CCCO1,247
CS(=O)(=O)[NH+]1CC[CH-]O1,420

isomer,energy
CC(F)(C=O)C(=N)S,0
C/C(F)=C1\NSC1O,117
C[C@]1(F)[C@@H](O)[C@]12NS2,202
C[C@@]1(F)/C(=[NH+]/[S-])[C@@H]1O,212

isomer,energy
C/C=C(\SC)C(C)=O,0
CSC1=COCC1C,27
C/C=C1\SCC1CO,54
C=C/C(=C\CO)SC,79
C/C=C(\SC)C1CO1,124

isomer,energy
CC1=CC(=N)C(C)(O)O1,0
CC(=O)CC(=N)C(C)=O,0
C=C1OC(C)(O)CC1=N,26
C=C(O)C(=N)CC(C)=O,41
C=C1CC(=N)C(C)(O)O1,41
C=C([O-])C(=[NH2+])CC(C)=O,97

isomer,energy
OCCC/N=C\Cl,0
OCCC/N=C/Cl,8
ClN1CCCOC1,81
ClCN1CCCO1,120
C=CCN(O)CCl,165
C=NCCCOCl,197

isomer,energy
C[C@H]1SS[C@@H]1C(=O)C(C)(C)Cl,0
C[C@H]1S[C@]1(S)C(=O)C(C)(C)Cl,21
CC(S)C(=S)C(=O)C(C)(C)Cl,32

isomer,energy
C=C=C=C(Br)/C(=C/O)CBr,0
C=CC1=C(Br)C1(C=O)CBr,9
OC1CC#CC(Br)=C1CBr,79

isomer,energy
C=C1CC[C@H](Br)[C@]1(C)N,0
C=C(CCCBr)C(C)=N,34
C=C(N)C(=C)CCCBr,55
C=C1CC[C-](Br)C1(C)[NH3+],274

isomer,energy
O=C1CCC(Cl)/C1=C(/F)Cl,0
OC1=CCC(Cl)/C1=C(/F)Cl,37
C=CC(Cl)/C(C=O)=C(/F)Cl,105
F[C@]1(Cl)OC2=C1[C@@H](Cl)CC2,167

isomer,energy
NOCNC=O,0
NO/C=N/CO,67
NO/C=N\CO,85
C=[N+]([O-])CON,248
C=NCO[NH2+][O-],280
NOCN1CO1,288